Easiest computed reactions found for C=C=CC=C, by partner (electronic energies, gas phase; relative to separate molecules)

barrier and reaction energy in kcal/mol
hydroxyborane → C=C/C=C\CBO   14 ± 1   -47 ± 1
methanol → C=C(/C=C\C)OC   39 ± 1   -33 ± 1
isoprene → C=C1C=CCC(C(=C)C)C1   20 ± 1   -56 ± 1
phosphine → C=C/C=C\CP   29 ± 1   -37 ± 1
pyridine → C=C[C@H]1C(=C)[C@H]2C=C[C@@H]1C=N2   28 ± 1   -14 ± 1
dimethylamine → C=C[CH-]C(=C)[NH+](C)C   27 ± 1   10 ± 1
methanethiol → C=C/C=C\CSC   29 ± 2   -35 ± 1
dimethylborane → C=C=CC(C)B(C)C   4 ± 1   -30 ± 1
N,N-dimethylvinylamine → C=C1C=CCC(N(C)C)C1   20 ± 1   -54 ± 1
1,3-butadiene → C=CC1CCC=CC1=C   21 ± 1   -56 ± 1